Loss of hydrogen cyanide, calculated barrier (gas phase, electronic energies; closed-shell steps only; machine-learned potential, ±0.6 kcal/mol)

(barrier; kcal/mol)
- C=NOC(=O)C(C)=O → C#N.CC(=O)C(=O)O: 35.9
- C=CC(C=O)N=C → C#N.C/C=C/C=O: 41.4
- C#CC#CC(=C=C)N=C → C#CC=C=C=C=C.C#N: 51.2
- CC1=N[C@](C)(C#N)[C@H](C)C1 → C#N.CC1=CC(C)C(C)=N1: 58.6
- CCOSC#N → C#N.C/C=[O+]/[S-]: 60.2
- CC(OC=N)OCBr → C#N.CC(O)OCBr: 65.5
- CN=C=NCN(C)C=N → C#N.CN=C=NCNC: 67.1